Computed reactions, easiest found (electronic energies, gas phase; relative to the pair in contact; products in contact; machine-learned potential, ±0.7 kcal/mol)

CC#[O+].COC(=O)COC(F)(F)F
1. C/[O+]=C(/COC(F)(F)F)OC(C)=O; barrier 2.1 kcal/mol; ΔE -4.8 kcal/mol

CC#CCOC(C)=O.[Cl-]
1. C=C=C(C)Cl.CC(=O)[O-]; barrier 30.1 kcal/mol; ΔE +13.1 kcal/mol
2. C=C=O.CC#CCO.[Cl-]; barrier 39.1 kcal/mol; ΔE +24.0 kcal/mol
3. CC#CCCl.CC(=O)[O-]; barrier 60.9 kcal/mol; ΔE +11.9 kcal/mol
4. CC(=O)OCCl.[C-]#CC; barrier 64.7 kcal/mol; ΔE +55.1 kcal/mol

COC(=O)CS(C)=O.[Cl-]
1. COC(=O)CCl.CS[O-]; barrier 41.0 kcal/mol; ΔE +36.9 kcal/mol
2. CCl.COC(=O)CS[O-]; barrier 66.3 kcal/mol; ΔE +32.4 kcal/mol
3. CO.CS(=O)/C=C(\[O-])Cl; barrier 67.6 kcal/mol; ΔE +23.2 kcal/mol
4. CO[C-]=O.CS(=O)CCl; barrier 77.8 kcal/mol; ΔE +65.7 kcal/mol